Isomers, calculated energies in eV (gas phase, electronic energies; best shapes found; from a machine-learned potential, ±0.02 eV)

| isomer | energy |
|---|---|
| CC1C=CCNC1=S | 0.00 |
| CC1=CC=CNC1S | 0.32 |
| CC1=CCCN=C1S | 0.32 |
| CC1=C(S)NCC=C1 | 0.57 |
| CC1=C([S-])[NH2+]CC=C1 | 1.12 |

---

| isomer | energy |
|---|---|
| CC(CBN)CC=S | 0.00 |
| C[C@@H](CC=S)[C@@H]1[BH2-][NH2+]1 | 1.65 |
| C[C@@H](/C=C\S)[C@@H]1[BH2-][NH2+]1 | 1.72 |